Calculated reactions (gas phase, no zero-point energy; relative to separate molecules; products apart, ions in contact; closed-shell steps only)

CCS[S:1][CH2:2]C.NC(N)N=[NH:3]>>CCS[S-:1].C[CH2:2]/[NH+:3]=N\C(N)N
broken S1-C2; formed C2-N3
Ea = 63 ± 2 kcal/mol, reaction energy 24 ± 1 kcal/mol

CO[C@@H](Br)[C@H:1]1[O:2][C@:3]1(C)[Cl:4]>>CO[C@@H](Br)[C@@H:1]([C:3](C)=[O:2])[Cl:4]
broken C1-O2, C3-Cl4; formed C1-Cl4
Ea = 43 ± 1 kcal/mol, reaction energy -23 ± 1 kcal/mol

CO[C@@H:1]([Br:2])[C@H:3]1O[C@]1(C)Cl>>CO/[CH:1]=[C:3]1\OC1(C)Cl.[BrH:2]
broken C1-Br2, C3-H4; formed Br2-H4
Ea = 51 ± 1 kcal/mol, reaction energy 30 ± 1 kcal/mol

CO[C@@H](Br)[C@H]1O[C@:1]1([CH3:2])[Cl:3]>>CO[C@@H](Br)[C@H]1O[C:1]1=[CH2:2].[ClH:3]
broken C1-Cl3, C2-H4; formed Cl3-H4
Ea = 51 ± 1 kcal/mol, reaction energy 25 ± 1 kcal/mol

CO[C@@H:1](Br)[C@H:2]1[O:3][C@:4]1(C)Cl>>CO[C@@H:1](Br)[C@@:4](C)(Cl)[CH:2]=[O:3]
broken C1-C2, O3-C4; formed C1-C4
Ea = 56 ± 2 kcal/mol, reaction energy -19 ± 1 kcal/mol

CO[C@@H](Br)[C@H]1[O:1][C@@:2]1(Cl)[CH3:3]>>CO[C@@H](Br)[C@@H]([OH:1])[C:2](Cl)=[CH2:3]
broken O1-C2, C3-H4; formed O1-H4
Ea = 64 ± 1 kcal/mol, reaction energy -10 ± 1 kcal/mol

CO[C@@H:1](Br)[C@@H:2]1[C@@](C)(Cl)[O:3]1>>CO/[C:1](Br)=[CH:2]/C(C)(Cl)[OH:3]
broken C1-H4, C2-O3; formed O3-H4
Ea = 69 ± 1 kcal/mol, reaction energy -11 ± 1 kcal/mol